Easiest reactions found, calculated (gas phase, no zero-point energy; reactants and products apart; closed-shell steps only)

**C#CSC1(C)CC1**

| product | barrier (eV) | reaction energy (eV) | kind |
|---|---|---|---|
| C=C(C)CC=C=S | 2.23 ± 0.02 | -0.93 ± 0.02 |  |
| C=C1CC1.C=C=S | 2.29 ± 0.02 | 0.96 ± 0.02 |  |
| C=C=S.CC1=CC1 | 2.42 ± 0.02 | 1.46 ± 0.02 |  |
| C[C@]12C[C@H]1C[C]S2 | 2.63 ± 0.02 | 0.29 ± 0.02 |  |
| CC1=[S+][C-]=CCC1 | 2.82 ± 0.09 | 0.64 ± 0.02 | [1,4] shift of a group |
| C#CS.C=C1CC1 | 3.23 ± 0.09 | 1.65 ± 0.02 |  |

* * *

**CC(F)=C=C=O.NSCCC=O**

| product | barrier (eV) | reaction energy (eV) | kind |
|---|---|---|---|
| CC(F)(C=C=O)O/C=C/CSN | 1.24 ± 0.04 | -0.96 ± 0.04 | addition |
| C/C(F)=C/C(=O)O/C=C/CSN | 1.27 ± 0.04 | -1.63 ± 0.04 | addition |
| CC(F)(C=C=O)NSCCC=O | 1.34 ± 0.04 | -1.36 ± 0.04 | addition |
| C[C@]1(F)C#CO[C@H](CCSN)O1 | 1.82 ± 0.04 | 1.75 ± 0.04 | [4+2] cycloaddition |
| C/C(F)=C(/C=O)O/C=C/CSN | 2.67 ± 0.04 | -0.60 ± 0.04 | addition |

* * *

**CC1NCCC[SiH2]1**

| product | barrier (eV) | reaction energy (eV) | kind |
|---|---|---|---|
| CC1[NH2+]CCC[SiH-]1 | 2.52 ± 0.02 | 2.05 ± 0.02 | hydrogen shift |
| C=CC[SiH2]C(C)N | 3.05 ± 0.02 | 0.60 ± 0.02 |  |
| C=CNCCC[SiH3] | 3.92 ± 0.02 | 0.87 ± 0.02 |  |
| C=NC(C)[SiH2]CC | 4.64 ± 0.02 | 0.60 ± 0.02 |  |
| C[C@H]1C[SiH2][C@H](C)N1 | 4.77 ± 0.03 | 0.03 ± 0.02 |  |

* * *

**C[C@]12CC[C@@]1(F)COC2=N**

| product | barrier (eV) | reaction energy (eV) | kind |
|---|---|---|---|
| C[C@]1(C#N)CC[C@@]1(F)CO | 2.80 ± 0.03 | 0.11 ± 0.03 |  |
| CC12CCC1=COC2=N.F | 3.08 ± 0.03 | 1.41 ± 0.03 | loss of hydrogen fluoride |
| CC12CC=C1COC2=N.F | 3.23 ± 0.03 | 1.51 ± 0.03 | loss of hydrogen fluoride |
| C[C@]1(C=N)CC[C@@]1(F)C=O | 3.81 ± 0.03 | 0.72 ± 0.03 |  |

* * *

**CC(=O)[NH+]1CC1(C)[SiH3]**

| product | barrier (eV) | reaction energy (eV) | kind |
|---|---|---|---|
| CC1=[NH+]CC(C)[SiH2]O1 | 1.07 ± 0.02 | -2.91 ± 0.02 |  |
| C=C(C)/[NH+]=C(/C)O[SiH3] | 1.40 ± 0.03 | -1.74 ± 0.02 |  |
| CC1O[SiH2]C2(C)C[NH+]12 | 2.15 ± 0.03 | -1.55 ± 0.02 |  |
| C/C(=[O+]/[SiH3])C1(C)CN1 | 2.44 ± 0.03 | -0.37 ± 0.02 |  |

* * *

**CNSCSN(N)C(C)=N**

| product | barrier (eV) | reaction energy (eV) | kind |
|---|---|---|---|
| C/C(N)=N/N.CNSC=S | 1.89 ± 0.03 | -0.12 ± 0.03 |  |
| CNSSCN(N)C(C)=N | 2.71 ± 0.03 | -0.73 ± 0.03 |  |
| CC#N.CNSCSNN | 2.90 ± 0.03 | 0.54 ± 0.03 |  |
| CC=N.CNSCSN=N | 3.43 ± 0.09 | 1.07 ± 0.03 |  |

* * *

**C=C(COP(C)Br)OC**

| product | barrier (eV) | reaction energy (eV) | kind |
|---|---|---|---|
| Br.C=POCC(=C)OC | 2.45 ± 0.03 | 2.10 ± 0.03 | loss of hydrogen bromide |
| C=C(CO)OC.C=PBr | 3.04 ± 0.03 | 1.78 ± 0.03 |  |
| CCC(=O)COP(C)Br | 3.36 ± 0.03 | -0.89 ± 0.03 | [1,3] shift of a group |
| C=C=COP(C)Br.CO | 3.66 ± 0.03 | 1.59 ± 0.03 | loss of methanol |
| C[OH+][C-]1CCP(Br)OC1 | 4.17 ± 0.03 | 2.81 ± 0.03 |  |

* * *

**CC#CC#CC1([SiH3])CC=N1**

| product | barrier (eV) | reaction energy (eV) | kind |
|---|---|---|---|
| C=C/N=C(\[SiH3])C#CC#CC | 1.16 ± 0.03 | -0.25 ± 0.03 | ring opening |
| C=C/N=C(/[SiH3])C#CC#CC | 1.55 ± 0.03 | -0.36 ± 0.03 | ring opening |
| CC=C=C=C1[SiH2]C12CC=N2 | 2.64 ± 0.03 | 0.64 ± 0.03 |  |

* * *

**CBC(C)/C(N)=N\C**

| product | barrier (eV) | reaction energy (eV) | kind |
|---|---|---|---|
| C=[N+]=C(N)C(C)[BH2-]C | 1.69 ± 0.02 | 1.17 ± 0.02 | [1,5] hydrogen shift |
| CBC(C)C(=N)NC | 2.03 ± 0.02 | -0.06 ± 0.02 | [1,3] hydrogen shift |
| CBCC.CN=C=N | 3.40 ± 0.02 | 1.00 ± 0.02 |  |

* * *

**CCN(CC)C(C)F**

| product | barrier (eV) | reaction energy (eV) | kind |
|---|---|---|---|
| C=CN(CC)CC.F | 1.52 ± 0.02 | 0.72 ± 0.02 | loss of hydrogen fluoride |
| C=CF.CCNCC | 3.18 ± 0.02 | 1.22 ± 0.02 |  |
| CCN(CC)CCF | 5.67 ± 0.03 | 0.48 ± 0.02 |  |

* * *

**CCSCC(=O)C1C=N1**

| product | barrier (eV) | reaction energy (eV) | kind |
|---|---|---|---|
| CCSCC(=O)CC#N | 1.75 ± 0.09 | -1.76 ± 0.03 |  |
| [C-]#[N+]/C=C(\O)CSCC | 1.87 ± 0.03 | -0.52 ± 0.03 |  |
| [C-]#[N+]CC(=O)CSCC | 1.95 ± 0.03 | -0.76 ± 0.03 |  |
| C=C(O)C1C=N1.CC=S | 2.11 ± 0.03 | 1.38 ± 0.03 |  |
| CCS/C=C(/O)C1C=N1 | 2.89 ± 0.03 | 0.41 ± 0.03 | [1,3] hydrogen shift |
| CCSC/C(O)=C1C=N/1 | 3.22 ± 0.03 | 0.98 ± 0.03 | [1,3] hydrogen shift |

* * *

**C[C@H]1OB[Si@]1(C)O**

| product | barrier (eV) | reaction energy (eV) | kind |
|---|---|---|---|
| C=C[Si](C)(O)BO | 2.40 ± 0.02 | -0.48 ± 0.02 |  |
| BOC(C)[Si](C)=O | 2.42 ± 0.02 | 0.52 ± 0.02 |  |
| CCOB[Si](C)=O | 2.58 ± 0.02 | 0.53 ± 0.02 |  |